Loss of isocyanic acid, calculated (gas phase, electronic energies; products apart; closed-shell steps only)

reaction energy, barrier in kcal/mol
COC(C)(CCF)OC#N → C=C(CCF)OC.N=C=O: -3.9 ± 0.7, 25.6 ± 0.7
COC(C)(CCF)OC#N → CO/C(C)=C/CF.N=C=O: -3.9 ± 0.7, 28.0 ± 0.7
CO[C@@H](N)[C@H]1NO1 → COCN.N=C=O: -52.5 ± 0.5, 37.6 ± 2.1
N=C(O)CCCN → CCCN.N=C=O: 4.9 ± 0.5, 65.8 ± 0.5
CCC#CCN=C=O → C=C=C=CC.N=C=O: 23.1 ± 0.6, 71.6 ± 0.6
C=CCC(C)(Cl)C(N)=O → C=CCC(C)Cl.N=C=O: 16.6 ± 0.6, 89.4 ± 0.6